Hydrogen transfer between molecules: 6 computed examples (electronic energies, gas phase; relative to the pair in contact; products in contact; machine-learned potential, ±0.5 kcal/mol)

reaction energy in kcal/mol
C/N=C\Cl.C=C[O-]>>C=CO.[CH2-]/N=C\Cl  8.7
C/N=C/C#N.[NH4+]>>C/[NH+]=C/C#N.N  3.7
C=NCCCl.C=[NH2+]>>C=N.C=[NH+]CCCl  -2.4
C/N=C\C=O.C[O-]>>C=N/C=C/[O-].CO  -20.6
C=NCF.C[O-]>>CO.[CH-]=NCF  2.8
C/N=C\F.C[O-]>>C/N=[C-]\F.CO  -2.9